Calculated reactions, lowest barriers found (gas phase, no zero-point energy; relative to separate molecules; products apart, ions in contact; closed-shell steps only; ±3 kJ/mol)

Reactant: FC(S)OCS.N=NC1CCO1
Product: FC([S-])OCS.[NH2+]=NC1CCO1
Barrier: 70 kJ/mol
Reaction energy: 58 kJ/mol

* * *

Reactant: CC(=O)[C@@H]1CN[C@@H]1O
Product: C/C(O)=C/CNC=O
Barrier: 118 kJ/mol
Reaction energy: -90 kJ/mol

Reactant: CC(=O)[C@@H]1CN[C@@H]1O
Product: CC(=O)C(C=O)CN
Barrier: 157 kJ/mol
Reaction energy: -47 kJ/mol

* * *

Reactant: C[C@@]1(F)ONCS[C@@]1(C)C=O
Product: C=NO[C@@](C)(F)[C@@](C)(S)C=O
Barrier: 200 kJ/mol
Reaction energy: 31 kJ/mol

Reactant: C[C@@]1(F)ONCS[C@@]1(C)C=O
Product: C[C@@]12SCN(O[C@@]1(C)F)[C@H]2O
Barrier: 205 kJ/mol
Reaction energy: -20 kJ/mol

Reactant: C[C@@]1(F)ONCS[C@@]1(C)C=O
Product: C=C1ONCSC1(C)C=O.F
Barrier: 224 kJ/mol
Reaction energy: 100 kJ/mol

Reactant: C[C@@]1(F)ONCS[C@@]1(C)C=O
Product: C[C@](O)(F)[C@](C)(C=O)SC=N
Barrier: 283 kJ/mol
Reaction energy: -125 kJ/mol

Reactant: C[C@@]1(F)ONCS[C@@]1(C)C=O
Product: C=C(F)C(C)(C=O)SCNO
Barrier: 304 kJ/mol
Reaction energy: 101 kJ/mol

* * *

Reactant: CC(F)C#CF.C[C@@H]1O[C@@H]1BO
Product: C[C@H](F)/C=C(\F)OB[C@H]1O[C@H]1C
Barrier: 209 kJ/mol
Reaction energy: -190 kJ/mol

* * *

Reactant: CC/N=C(\O)C(C)C=S
Product: C/C=C/S.CCN=C=O
Barrier: 151 kJ/mol
Reaction energy: 17 kJ/mol

Reactant: CC/N=C(\O)C(C)C=S
Product: CCN/C(O)=C(/C)C=S
Barrier: 220 kJ/mol
Reaction energy: -31 kJ/mol

Reactant: CC/N=C(\O)C(C)C=S
Product: C.C=NC(=O)C(C)C=S
Barrier: 252 kJ/mol
Reaction energy: 68 kJ/mol

Reactant: CC/N=C(\O)C(C)C=S
Product: CC/N=C(O)/C(C)=C\S
Barrier: 262 kJ/mol
Reaction energy: -16 kJ/mol

Reactant: CC/N=C(\O)C(C)C=S
Product: CCN=C=C(C)C=S.O
Barrier: 284 kJ/mol
Reaction energy: 88 kJ/mol

Reactant: CC/N=C(\O)C(C)C=S
Product: C=C.CC(C=S)C(=N)O
Barrier: 321 kJ/mol
Reaction energy: 82 kJ/mol

* * *

Reactant: [BH3-]O/C(C)=[NH+]\CC(C)=O
Product: BOC(C)=N.CC(C)=O
Barrier: 312 kJ/mol
Reaction energy: -25 kJ/mol

Reactant: [BH3-]O/C(C)=[NH+]\CC(C)=O
Product: [BH3-]OC(=C)[NH2+]CC(C)=O
Barrier: 341 kJ/mol
Reaction energy: 162 kJ/mol

Reactant: [BH3-]O/C(C)=[NH+]\CC(C)=O
Product: C.[BH3-]O/C(C)=[NH+]\C=C=O
Barrier: 362 kJ/mol
Reaction energy: 149 kJ/mol

Reactant: [BH3-]O/C(C)=[NH+]\CC(C)=O
Product: C=C=O.[BH3-]O/C(C)=[NH+]\C
Barrier: 388 kJ/mol
Reaction energy: 127 kJ/mol

* * *

Reactant: COC(=O)[C@@H]1CC[C@@H](Br)C1
Product: Br.COC(=O)C1C=CCC1
Barrier: 217 kJ/mol
Reaction energy: 88 kJ/mol

Reactant: COC(=O)[C@@H]1CC[C@@H](Br)C1
Product: Br.COC(=O)C1CC=CC1
Barrier: 224 kJ/mol
Reaction energy: 89 kJ/mol

Reactant: COC(=O)[C@@H]1CC[C@@H](Br)C1
Product: CO.O=C=C1CCC(Br)C1
Barrier: 337 kJ/mol
Reaction energy: 183 kJ/mol

Reactant: COC(=O)[C@@H]1CC[C@@H](Br)C1
Product: CO[C@@]1(O)[C@@H]2C[C@@H](Br)C[C@@H]21
Barrier: 378 kJ/mol
Reaction energy: 153 kJ/mol

Reactant: COC(=O)[C@@H]1CC[C@@H](Br)C1
Product: CO[C@@H]1CC[C@@H](Br)C1.[C-]#[O+]
Barrier: 441 kJ/mol
Reaction energy: 108 kJ/mol

* * *

Reactant: CC(=O)N[C@@H]1CC[C@@H](C#N)C1
Product: C.N#C[C@@H]1CC[C@@H](N=C=O)C1
Barrier: 362 kJ/mol
Reaction energy: 68 kJ/mol

* * *

Reactant: C[C@@H]1C=C=C[C@](C)(N)[C@@H]1O
Product: C/C([NH3+])=C\[C-]=C/C(C)C=O
Barrier: 194 kJ/mol
Reaction energy: 176 kJ/mol

Reactant: C[C@@H]1C=C=C[C@](C)(N)[C@@H]1O
Product: C[C@@H]1C=C=[C-][C@](C)([NH3+])[C@@H]1O
Barrier: 267 kJ/mol
Reaction energy: 232 kJ/mol

Reactant: C[C@@H]1C=C=C[C@](C)(N)[C@@H]1O
Product: CCC=C=CC(C)(N)C=O
Barrier: 352 kJ/mol
Reaction energy: -66 kJ/mol

* * *

Reactant: CSC(N)(F)OC#N
Product: CSC(=N)F.N=C=O
Barrier: 43 kJ/mol
Reaction energy: -61 kJ/mol

Reactant: CSC(N)(F)OC#N
Product: CSC(=O)F.N#CN
Barrier: 188 kJ/mol
Reaction energy: -56 kJ/mol

Reactant: CSC(N)(F)OC#N
Product: CSC(=N)OC#N.F
Barrier: 199 kJ/mol
Reaction energy: 50 kJ/mol

Reactant: CSC(N)(F)OC#N
Product: CN=C=O.NC(F)=S
Barrier: 258 kJ/mol
Reaction energy: -65 kJ/mol

* * *

Reactant: C=COC(C)(F)CNC
Product: C[C@@H]1O[C@@](C)(F)CN1C
Barrier: 206 kJ/mol
Reaction energy: -84 kJ/mol

Reactant: C=COC(C)(F)CNC
Product: C=C(F)CNC.CC=O
Barrier: 229 kJ/mol
Reaction energy: 65 kJ/mol

Reactant: C=COC(C)(F)CNC
Product: CC=O.CN/C=C(\C)F
Barrier: 231 kJ/mol
Reaction energy: 59 kJ/mol

Reactant: C=COC(C)(F)CNC
Product: C=CO/C(C)=C/NC.F
Barrier: 241 kJ/mol
Reaction energy: 85 kJ/mol

Reactant: C=COC(C)(F)CNC
Product: C=COC(C)(CF)NC
Barrier: 257 kJ/mol
Reaction energy: 35 kJ/mol

Reactant: C=COC(C)(F)CNC
Product: C=CO.CN/C=C(/C)F
Barrier: 309 kJ/mol
Reaction energy: 85 kJ/mol

Reactant: C=COC(C)(F)CNC
Product: C#C.CNCC(C)(O)F
Barrier: 355 kJ/mol
Reaction energy: 111 kJ/mol

Reactant: C=COC(C)(F)CNC
Product: CC1(F)CNCCCO1
Barrier: 428 kJ/mol
Reaction energy: -68 kJ/mol

* * *

Reactant: C[C@@H](/C=C\O)[C@@H](C)CCl
Product: C/C=C/C=O.CCCCl
Barrier: 261 kJ/mol
Reaction energy: 46 kJ/mol

Reactant: C[C@@H](/C=C\O)[C@@H](C)CCl
Product: C/C=C/CO.C/C=C\Cl
Barrier: 266 kJ/mol
Reaction energy: 112 kJ/mol

Reactant: C[C@@H](/C=C\O)[C@@H](C)CCl
Product: C.CC(/C=C/C=O)CCl
Barrier: 269 kJ/mol
Reaction energy: 38 kJ/mol

Reactant: C[C@@H](/C=C\O)[C@@H](C)CCl
Product: C[C@@H](CCl)[C@@H](C)CC=O
Barrier: 274 kJ/mol
Reaction energy: -30 kJ/mol

Reactant: C[C@@H](/C=C\O)[C@@H](C)CCl
Product: C/C=C\C=O.CCCCl
Barrier: 300 kJ/mol
Reaction energy: 57 kJ/mol